Computed reactant, transition state and product (electronic energies, gas phase; ±0.03 eV)

CC(=C=N)[C@H]1C[C@@H](C)S1 → C/C(C#N)=C/CC(C)S

Reactant (Å):
C 1.602 -2.433 -0.163
C 0.360 -1.593 -0.048
C -0.671 -1.983 0.667
N -1.689 -2.403 1.215
C 0.356 -0.261 -0.714
C -0.865 0.653 -0.580
C -0.083 1.965 -0.433
C -0.592 2.972 0.569
S 1.441 1.044 0.047
H 2.457 -1.899 0.257
H 1.496 -3.379 0.362
H 1.823 -2.643 -1.210
H -1.747 -2.186 2.209
H 0.662 -0.375 -1.756
H -1.394 0.436 0.350
H -1.574 0.610 -1.406
H 0.088 2.436 -1.401
H 0.109 3.797 0.691
H -0.739 2.500 1.540
H -1.545 3.385 0.234

Transition state (Å), 1.41 eV above it:
C 1.327 -2.750 -0.771
C 0.315 -1.723 -0.353
C -0.282 -1.726 0.873
N -0.577 -1.173 1.895
C 0.385 -0.360 -0.751
C -0.783 0.604 -0.711
C -0.203 1.824 -0.000
C -1.172 2.588 0.876
S 1.156 0.984 0.904
H 2.332 -2.451 -0.464
H 1.109 -3.713 -0.317
H 1.327 -2.882 -1.851
H 0.170 -0.253 1.861
H 1.132 -0.147 -1.510
H -1.588 0.182 -0.110
H -1.177 0.804 -1.711
H 0.277 2.496 -0.712
H -0.664 3.388 1.411
H -1.626 1.920 1.607
H -1.964 3.030 0.269

Product (Å), at -1.09 eV:
C 1.159 -2.850 -0.869
C 0.281 -1.780 -0.289
C -0.316 -2.067 0.986
N -0.786 -2.322 2.015
C 0.049 -0.597 -0.872
C -0.786 0.505 -0.313
C 0.028 1.743 0.077
C -0.882 2.895 0.468
S 1.252 1.378 1.373
H 2.003 -3.050 -0.210
H 0.608 -3.781 -0.992
H 1.538 -2.536 -1.838
H 0.368 0.959 2.288
H 0.535 -0.410 -1.825
H -1.345 0.159 0.558
H -1.516 0.814 -1.066
H 0.649 2.043 -0.771
H -0.301 3.777 0.729
H -1.487 2.620 1.334
H -1.556 3.145 -0.352

Bond lengths, start to saddle to product (Å; atoms in order): N4-H13 1.02, 1.19, 3.49; C5-S9 1.86, 2.27, 3.22; S9-H13 5.03, 1.85, 1.34